Computed activation energies (gas phase, electronic energies; relative to separate molecules; closed-shell steps only; from a machine-learned potential)

CC#CC1(CC)CC(=N)O1

| product | barrier (kcal/mol) |
|---|---|
| C=C(C#CC)CC.N=C=O | 44.3 ± 0.7 |
| C=C=N.CC#CC(=O)CC | 61.5 ± 0.7 |
| C=C.CC=C=C1CC(=N)O1 | 66.0 ± 0.7 |
| C=C1NC(C)=C=C(CC)O1 | 68.0 ± 2.2 |
| C=C=C=C(CC)OC(C)=N | 73.8 ± 0.7 |
| CC#CC(C)(CC)OC#N | 89.9 ± 0.7 |

---

C=C=C([SiH3])/C(=C\C)CP

| product | barrier (kcal/mol) |
|---|---|
| C=C/C([SiH3])=C(\C=C)CP | 30.9 ± 0.7 |
| C=C1C([SiH3])=C(CP)C1C | 38.6 ± 0.7 |
| C=CC1(CP)C(C)=C1[SiH3] | 52.4 ± 0.6 |

---

N.N#CCc1ccccc1

| product | barrier (kcal/mol) |
|---|---|
| N=C(N)Cc1ccccc1 | 55.5 ± 0.7 |
| N#CCC1=CC=CCC1N | 68.6 ± 0.7 |
| N#CCC1=CC(N)CC=C1 | 69.1 ± 0.7 |
| N#CCC1=CC=CC(N)C1 | 69.1 ± 0.7 |
| N#CCC1(N)C=CC=CC1 | 69.7 ± 0.7 |
| N#CCC1=CCC(N)C=C1 | 70.5 ± 0.7 |

---

CC1N=C(O)S1.NCC(=S)CO

| product | barrier (kcal/mol) |
|---|---|
| C[C@H]1SC(=O)N1[C@@](S)(CN)CO | 0.9 ± 0.8 |